[1,3] shift of a group: 6 computed examples (electronic energies, gas phase; closed-shell steps only; from a machine-learned potential)

reaction energy in kJ/mol
C[Si](C)(C)CC(=O)/N=C/S>>C=C(/N=C/S)O[Si](C)(C)C  -32 ± 3
C=NC(=O)CS(C)(=O)=O>>C=NC(=O)OS(=C)(C)=O  186 ± 3
BrC1=C=CNCC12CC2>>N=CC1=C(Br)C2(CC2)C1  -87 ± 3
C=NC(=O)CC#N>>C=C=NC(=O)N=C  105 ± 2
CP(C)CC(=O)/N=C/Oc1ccccc1>>CP(C)CC(=O)N(C=O)c1ccccc1  -81 ± 4
C=NC(=O)C[N+](=O)[O-]>>C=NC(=O)O[N+](=C)[O-]  55 ± 2